Computed reactions and barriers (electronic energies, gas phase; products apart; closed-shell steps only; machine-learned potential, ±3 kJ/mol)

reactant: CC[C:2](C#[CH:1])(CC)[C:3](N)=[NH:4]
product: CC[C:2](=C=[CH2:1])CC.N[C:3]#[N:4]
bonds: broken C2-C3, N4-H5; formed C1-H5
barrier: 230 kJ/mol
reaction energy: 70 kJ/mol

reactant: CC[C:2](C#[CH:1])(CC)[C:3](=N)[NH2:4]
product: CC[C:2](=C=[CH2:1])CC.N=[C:3]=[NH:4]
bonds: broken C2-C3, N4-H5; formed C1-H5
barrier: 260 kJ/mol
reaction energy: 85 kJ/mol

reactant: CCC(CC)(C(N)=[NH:3])[C:2]#[CH:1]
product: CCC1(CC)C(N)=[N:3][C:2]1=[CH2:1]
bonds: broken N3-H4; formed C1-H4, C2-N3
barrier: 381 kJ/mol
reaction energy: -33 kJ/mol

reactant: C#C[C:1](CC)(CC)[C:2](=N)[NH2:3]
product: C#C[CH:1](CC)CC.N=[C:2]=[NH:3]
bonds: broken C1-C2, N3-H4; formed C1-H4
barrier: 398 kJ/mol
reaction energy: 96 kJ/mol